Computed barriers and reaction energies (gas phase, no zero-point energy; relative to separate molecules; ±3 kJ/mol)

CC(=O)OC(C)=[C:1]=[O:2].O[BH2:3]>>CC(=O)O/C(C)=[CH:1]/[O:2][BH:3]O
broken B3–H4; formed C1–H4, O2–B3
barrier 54 kJ/mol   reaction energy -272 kJ/mol